Loss of ammonia, calculated (electronic energies, gas phase; products apart; closed-shell steps only; ±0.6 kcal/mol)

(reaction energy; kcal/mol)
N[C@H](O)[C@@](O)(Cl)CS | N.O=CC(O)(Cl)CS | 13.8
CSC(CN)COc1ccccc1 | C=C(COc1ccccc1)SC.N | 15.6
CC(CN)P(C)C | C=C(C)P(C)C.N | 12.2
CCCC(S)CN | C=C(S)CCC.N | 13.2
NCCC(N)(Cl)CS | C=CC(N)(Cl)CS.N | 21.5
NO[C@H]1C[C@H](N)CN1 | N.NOC1C=CCN1 | 16.7
CC(N)C1=C(O)C1 | C/C=C1C=C/1O.N | 18.0
CN(C)C(CN)CCN | C=CC(CN)N(C)C.N | 13.4
NCC(CCO)CCO | C=C(CCO)CCO.N | 13.5
CC(CN)C(N)=O | CC(=C=O)CN.N | 40.8